[1,3] hydrogen shift: 6 computed examples (electronic energies, gas phase; closed-shell steps only; from a machine-learned potential, ±0.6 kcal/mol)

(reaction energy, barrier; kcal/mol)
OC1=C2CB2N(F)C1 → O=C1CN(F)B2CC21: -32, 34
CC(C)(C)CC(=O)OC(=O)C[N+](=O)[O-] → CC(C)(C)CC(=O)OC(=O)/C=[N+](/[O-])O: 5, 58
COC(=O)CC(=O)OC(=O)CC(C)=O → COC(=O)CC(=O)OC(=O)/C=C(\C)O: 6, 60
C/C=N/C(C#N)CN → C=CNC(C#N)CN: 6, 70
C=CN1[C@@H](S)OB(C)[C@@H]1C → [CH-]=C[NH+]1C(S)OB(C)C1C: 68, 73
CC(C)CC(=O)OC(=O)CN(C)C → CC(C)CC(=O)O/C(O)=C\N(C)C: 19, 76